Computed reactant, transition state and product (gas phase, no zero-point energy; from a machine-learned potential, ±0.8 kcal/mol)

C=C(/C=C1\C=CC=[S+]1)C(C)=O → C=C1[C@@H]2O[C@@]1(C)[C@H]1C=C[S+]=C21

20
reactant, positions in Å
C -0.36 0.92 0.24
C 0.98 0.37 0.17
C 1.42 -0.32 -0.90
C -1.51 0.36 -0.25
C -1.74 -0.94 -0.79
C -3.05 -1.13 -1.17
C -3.84 0.01 -0.91
S -3.00 1.27 -0.21
H -0.44 1.87 0.77
H 0.79 -0.49 -1.77
H 2.44 -0.66 -0.95
H -0.97 -1.70 -0.84
H -3.45 -2.03 -1.59
H -4.89 0.11 -1.12
C 3.28 0.28 1.35
C 1.87 0.77 1.32
O 1.39 1.48 2.18
H 3.31 -0.81 1.33
H 3.75 0.64 2.26
H 3.83 0.65 0.49

20
transition state, 58.7 kcal/mol above the reactant
C 0.03 1.66 -0.66
C 1.09 0.65 -1.03
C 1.97 0.44 -2.00
C -1.22 0.81 -0.56
C -0.89 -0.55 -0.22
C -1.94 -1.10 0.62
C -2.95 -0.23 0.85
S -2.63 1.33 0.16
H -0.02 2.69 -0.98
H 2.00 1.07 -2.87
H 2.69 -0.36 -1.92
H -0.45 -1.21 -0.96
H -1.97 -2.13 0.94
H -3.87 -0.39 1.39
C 1.53 -0.75 1.27
C 0.81 0.16 0.34
O 0.47 1.45 0.76
H 1.67 -1.73 0.81
H 0.98 -0.85 2.20
H 2.50 -0.30 1.48

20
product, 50.5 kcal/mol relative to the reactant
C 0.06 1.68 -0.64
C 1.07 0.63 -1.05
C 2.01 0.50 -1.96
C -1.22 0.90 -0.51
C -0.80 -0.48 -0.10
C -1.84 -0.96 0.84
C -2.94 -0.19 0.87
S -2.74 1.32 -0.04
H 0.06 2.73 -0.90
H 2.13 1.23 -2.75
H 2.69 -0.34 -1.93
H -0.80 -1.15 -0.98
H -1.79 -1.93 1.33
H -3.87 -0.36 1.38
C 1.52 -0.89 1.10
C 0.65 -0.05 0.24
O 0.37 1.34 0.76
H 1.69 -1.86 0.63
H 1.05 -1.06 2.07
H 2.48 -0.40 1.26

Changing bonds at start, saddle and product (Å; atoms numbered as listed): C1-O17 2.67, 1.50, 1.48; C5-C16 4.52, 1.92, 1.55


O=CNC(Cl)O/C=C\O → Cl.O=C/N=C/O/C=C\O (loss of hydrogen chloride)

15
reactant, positions in Å
O 1.21 -1.54 -2.55
C 1.95 -0.89 -1.85
N 1.54 0.02 -0.92
C 0.18 0.37 -0.78
Cl -0.19 1.90 -1.70
O -0.08 0.56 0.57
C -1.42 0.72 0.88
C -1.91 0.03 1.91
O -1.19 -0.86 2.64
H 3.04 -0.98 -1.89
H 2.22 0.62 -0.47
H -0.44 -0.40 -1.24
H -1.99 1.44 0.31
H -2.92 0.15 2.25
H -0.30 -0.89 2.28

15
transition state, 33.7 kcal/mol above the reactant
O 1.30 -1.62 -2.59
C 1.87 -0.67 -2.14
N 1.56 -0.14 -0.86
C 0.33 -0.28 -0.44
Cl 0.69 2.48 -1.26
O 0.02 0.21 0.71
C -1.35 0.57 0.87
C -2.02 0.04 1.88
O -1.56 -0.88 2.75
H 2.67 -0.11 -2.64
H 1.91 0.82 -0.64
H -0.40 -0.82 -1.03
H -1.66 1.36 0.20
H -3.04 0.33 2.06
H -0.63 -1.04 2.58

15
product, 11.1 kcal/mol relative to the reactant
O 0.83 -1.43 -3.24
C 1.44 -0.58 -2.64
N 1.22 -0.24 -1.28
C 0.05 -0.47 -0.85
Cl 2.26 1.79 1.00
O -0.21 -0.26 0.42
C -1.52 -0.36 0.87
C -1.82 0.28 2.00
O -0.96 1.05 2.71
H 2.25 0.00 -3.09
H 2.02 0.94 0.05
H -0.77 -0.83 -1.48
H -2.20 -0.97 0.30
H -2.81 0.22 2.42
H -0.11 1.09 2.26

Changing bonds at start, saddle and product (Å; atoms numbered as listed): N3-H11 1.01, 1.05, 1.95; C4-Cl5 1.82, 2.90, 3.67; Cl5-H11 2.99, 2.15, 1.30


NC1CN=C=C1C=O → N=CCN=C=C=CO

14
reactant, positions in Å
N 0.84 1.40 0.43
C -0.33 0.66 0.11
C -0.96 -0.01 1.39
N -1.84 -1.03 0.74
C -1.14 -1.41 -0.22
C -0.14 -0.64 -0.74
C 0.92 -0.98 -1.65
O 1.85 -0.24 -1.93
H 1.61 0.79 0.68
H 1.14 1.99 -0.33
H -1.07 1.32 -0.34
H -0.18 -0.47 1.99
H -1.55 0.67 2.01
H 0.84 -1.98 -2.10

14
transition state, 11.0 kcal/mol above the reactant
N 1.07 1.06 0.58
C -0.15 0.60 0.35
C -1.01 0.06 1.50
N -1.69 -1.14 0.95
C -0.97 -1.34 -0.06
C -0.00 -1.10 -0.86
C 0.59 -0.71 -2.08
O 1.19 0.36 -2.22
H 1.61 0.64 1.32
H 1.58 1.37 -0.24
H -0.67 1.10 -0.47
H -0.36 -0.24 2.33
H -1.70 0.82 1.85
H 0.52 -1.42 -2.91

14
product, -15.3 kcal/mol relative to the reactant
N 0.80 1.31 0.53
C -0.45 1.27 0.76
C -1.14 0.27 1.65
N -1.36 -1.00 0.91
C -0.66 -1.19 -0.09
C 0.04 -1.44 -1.12
C 0.94 -1.15 -2.06
O 1.65 -0.01 -2.11
H 1.29 0.64 1.13
H 1.39 0.56 -1.37
H -1.08 1.93 0.17
H -0.52 0.04 2.52
H -2.10 0.63 1.99
H 1.20 -1.81 -2.87

Changing bonds at start, saddle and product (Å; atoms numbered as listed): N1-H10 1.01, 1.01, 2.12; C2-C6 1.56, 2.10, 3.34; O8-H10 2.84, 2.26, 0.97